Computed reactions, easiest found (electronic energies, gas phase; reactants and products apart; closed-shell steps only)

**CC(C)C(=O)C1(F)CC1**

| product | reaction energy (eV) | barrier (eV) | kind |
|---|---|---|---|
| CC(C)=C(O)C1(F)CC1 | 0.57 ± 0.03 | 3.17 ± 0.03 | [1,3] hydrogen shift |
| CC(C)C(=O)C1=CC1.F | 1.69 ± 0.03 | 3.48 ± 0.03 | loss of hydrogen fluoride |
| C=CC.O=CC1(F)CC1 | 1.38 ± 0.03 | 3.75 ± 0.03 | loss of propene |
| CC(C)=C=O.FC1CC1 | 1.47 ± 0.03 | 4.05 ± 0.03 |  |

* * *

**FCO/C=C\CCl**

| product | reaction energy (eV) | barrier (eV) | kind |
|---|---|---|---|
| C=C=COCF.Cl | 1.48 ± 0.02 | 2.66 ± 0.02 | loss of hydrogen chloride |
| Cl.FC1CC=CO1 | -0.20 ± 0.02 | 2.83 ± 0.02 | loss of hydrogen chloride |
| C=O.F/C=C\CCl | 0.82 ± 0.02 | 3.45 ± 0.02 | loss of formaldehyde |
| C=CC=O.FCCl | 0.49 ± 0.02 | 3.46 ± 0.02 |  |
| O=CC(CF)CCl | -0.52 ± 0.02 | 3.47 ± 0.02 | [1,3] shift of a group |
| F[CH-]/[O+]=C/CCCl | 2.26 ± 0.09 | 3.63 ± 0.02 | [1,4] hydrogen shift |

* * *

**CO/C=C\NC(C)=O**

| product | reaction energy (eV) | barrier (eV) | kind |
|---|---|---|---|
| CO/C=C\N=C(/C)O | 0.59 ± 0.03 | 2.08 ± 0.02 | [1,3] hydrogen shift |
| C=C(O)N/C=C\OC | 1.14 ± 0.02 | 2.92 ± 0.02 | [1,3] hydrogen shift |
| C=C=O.COCC=N | 1.86 ± 0.03 | 3.74 ± 0.03 | loss of ketene |
| C.CO/C=C\N=C=O | 0.82 ± 0.03 | 3.83 ± 0.02 | loss of methane |

* * *

**CN[C@@]1(OC)CC[C@@H]1C**

| product | reaction energy (eV) | barrier (eV) | kind |
|---|---|---|---|
| C/N=C1/CCC1C.CO | 0.67 ± 0.03 | 2.28 ± 0.03 | loss of methanol |
| C/N=C1\CCC1C.CO | 0.63 ± 0.03 | 2.30 ± 0.03 | loss of methanol |
| CC1CCC1=O.CNC | 0.28 ± 0.03 | 3.05 ± 0.03 | loss of dimethylamine |
| CCCC/C(=N\C)OC | -0.68 ± 0.03 | 3.56 ± 0.03 |  |

* * *

**C=C1CC1=C=S.NNC(O)CO**

| product | reaction energy (eV) | barrier (eV) | kind |
|---|---|---|---|
| C=C1C[C@@H]1C(=S)O[C@@H](CO)NN | -1.58 ± 0.04 | 1.89 ± 0.04 | addition |

* * *

**C=COCC1CCC1**

| product | reaction energy (eV) | barrier (eV) | kind |
|---|---|---|---|
| C=C1CCC1.CC=O | 0.34 ± 0.01 | 2.23 ± 0.02 | loss of acetaldehyde |
| C=C.C=CCOC=C | 1.03 ± 0.01 | 2.98 ± 0.09 | retro-[2+2] cycloaddition |
| C=CCCCOC=C | -0.13 ± 0.01 | 3.41 ± 0.09 |  |
| C=COC1CCCC1 | -0.85 ± 0.01 | 3.51 ± 0.02 |  |
| C[C@@H]1OC[C@H]2CC[C@H]21 | -0.79 ± 0.01 | 4.12 ± 0.01 |  |